Calculated reaction energies (gas phase, no zero-point energy; relative to separate molecules; machine-learned potential, ±3 kJ/mol)

{"reactant": "ClC1SC12CC2.O=CS", "reactions_kj_mol": [{"product": "S[C@@H]1OC2(CC2)[C@@H](Cl)S1", "reaction_energy": -100}]}